Loss of methanol: 6 computed examples (electronic energies, gas phase; closed-shell steps only; from a machine-learned potential, ±0.6 kcal/mol)

(barrier; kcal/mol)
- COC1(SN)CCCN1 → CO.NSC1=CCCN1: 58.0
- COC(C)(C)OC(C)Cl → CC(C)=[O+][C-](C)Cl.CO: 78.7
- C/N=C(\C#CO)OC → CN=C=C=C=O.CO: 46.8
- CO[C@@H](C)C(=O)[C@@H](C)CSC → C=CC(=O)C(C)CSC.CO: 72.5
- CC#CC(C)(CP)OC → C=C(C#CC)CP.CO: 65.8
- COC1(SN)CCCN1 → CO.N=S=C1CCCN1: 40.4